Loss of hydrogen cyanide: 7 computed examples (electronic energies, gas phase; products apart; closed-shell steps only; machine-learned potential, ±0.6 kcal/mol)

reaction energy in kcal/mol
C=NO/C(=C\CP)CCC>>C#N.CCCC(=O)CCP  -37.4
N=CCC(=O)C(=O)F>>C#N.C=C(O)C(=O)F  10.2
C=NC1(C=N)NOCS1>>C#N.C/N=C1/NOCS1  -1.3
C=NC1(C=N)NOCS1>>C#N.C/N=C1\NOCS1  1.9
C=NC(=O)/C=N\C#N>>C#N.N=C=NC=C=O  18.2
N=CCC(=O)C(=O)F>>C#N.CC(=O)C(=O)F  7.3
C[C@H]1NC[C@H](C=N)[C@@H]1Cl>>C#N.C[C@H]1NCC[C@@H]1Cl  7.8